Lowest calculated barriers found (gas phase, no zero-point energy; machine-learned potential, ±0.6 kcal/mol)

From C=C1[C@H]2C=N[C@]1(F)C2

| product | barrier (kcal/mol) | reaction energy (kcal/mol) | kind |
|---|---|---|---|
| C=C1[C@@H]2CC(F)=N[C@H]12 | 40.3 | -9.8 | [1,3] shift of a group |
| C=C1[C@H]2[C]N[C@]1(F)C2 | 74.3 | 33.8 | [1,2] hydrogen shift |